Isomers by computed energy, kcal/mol (gas phase, electronic energies; best shapes found)

NC1CC=C(CCS)C1  0.0
NC1C=C(CCS)CC1  1.1 ± 0.6
N[C@H]1CC[C@H](CC=S)C1  4.0 ± 0.6
CCC(CC=N)CC=S  14.8 ± 0.6
CC(CC=S)CCC=N  14.8 ± 0.6

---

BC(=C)c1c(Cl)c[nH]c1C  0.0
BC(=C)C1=C(Cl)CN=C1C  10.0 ± 0.7
BC(=C)C1=C(C)N=CC1Cl  15.3 ± 0.7
CC1=NCC(Cl)/C1=C1\BC1  29.9 ± 0.7

---

CC(=O)N(C)CCC(F)=S  0.0
CNCC(C(C)=O)C(F)=S  15.1 ± 0.7
CN1C[C@H](C(F)=S)[C@@]1(C)O  23.1 ± 0.7
C/C(O)=[N+](\C)C/C=C(/F)[S-]  24.6 ± 0.7

---

O=C1C=CC(F)(Cl)O1  0.0
O=C1C=C(Cl)C(F)O1  0.7 ± 0.6
O=C(F)/C=C\C(=O)Cl  3.2 ± 0.6
O=C1CC(Cl)=C(F)O1  9.6 ± 0.6
O=C=CC(Cl)C(=O)F  12.3 ± 0.6

---

N#C/C(F)=C\C=O  0.0
N#CC(F)=C=CO  24.1 ± 0.5
C#CC(O)(F)C#N  26.2 ± 0.5
N#C/C(F)=C\[C]O  53.2 ± 0.5
N=C=C(F)C#CO  58.9 ± 0.5
[NH+]#CC(F)=C=C[O-]  65.3 ± 0.5

---

C=C(C)C(C)CC  0.0
CC1CCC1(C)C  2.9 ± 0.3
C[C@H]1[C@@H](C)C1(C)C  6.8 ± 0.3

---

CNCNC=S  0.0
SC1CNCN1  2.5 ± 0.4
CNC/N=C/S  13.0 ± 0.4

---

NC1(Cl)CSCCP1  0.0
N=C(Cl)CSCCP  16.7 ± 0.6
N/C(Cl)=C/SCCP  22.9 ± 0.6

---

N=C1C[C@H]2C[C@]1(F)C2=O  0.0
O=C1C(F)=C2CC1CN2  45.4 ± 0.7
O=C1C2C[C-]3[NH+](C2)C13F  45.5 ± 0.7
O=C1[C@H](F)C2=[NH+][CH-][C@@H]1C2  56.8 ± 2.1
O=C1[C@H]2C[NH2+][C-]3[C@H]2[C@]13F  58.7 ± 0.7
OC1=C(F)[C@]23C[C@]12CN3  68.5 ± 0.7
OC1=C(F)C2=NCC1C2  69.3 ± 0.7

---

C=CC(=O)C#CC  0.0
CC#CC1=CCO1  26.1 ± 0.3
C=C=C=C1CCO1  31.0 ± 0.3
CC=C=C1C=CO1  32.8 ± 0.3
C=C=C=C=CCO  33.1 ± 0.3
CC1=C=C=CCO1  53.0 ± 0.3